Isomers, calculated energies in kcal/mol (electronic energies, gas phase; best shapes found; machine-learned potential, ±0.6 kcal/mol)

C=C1/C(=N/C)OC[SiH]1S < C=C1/C(=N\C)OC[SiH]1S < C=CC1(N=C)OC[SiH2]S1 < C=C[C@@]1(N=C)OC[Si@@H]1S < C=C=C(N=C)OC[SiH2]S < C=N[C-]1[OH+]C[SiH2]SC1=C
0.0, 5.9, 20.4, 26.3, 46.9, 83.9

C[C@@H]1CC=N[C@@H]1C1CC1 < C=CNC(C=C)C1CC1 < C=C[C-](/[NH+]=C/C)C1CC1
0.0, 24.2, 43.1

N=C/C(=C\CO)N=O < O=NC1=CCONC1 < C1NOCC2ON=C12 < [O-]/N=C1/C=CO[NH2+]C1
0.0, 25.8, 32.6, 57.5

C[C@@H]1CC[C@H](O)C[C@H]1C < CC(C)C(C)CCC=O < CC[C@@H](C)[C@H](C)CC=O
0.0, 13.2, 13.4

C[SiH](F)OC(C)(C)CS < C[SiH2]OC(C)(CF)CS < C[SiH2]OCC(C)(S)CF < CC(CF)C[SH+][SiH](C)[O-]
0.0, 60.2, 63.0, 68.7

C[C@H]1[C@@H](CN)C=N[C@@H]1O < C=C[C@@H]1NC[C@H](CN)O1 < N=CC(CN)C/C=C\O < N=CC(CN)C/C=C/O < C=CC(O)/N=C/CCN < C=CC(O)N/C=C/CN
0.0, 15.5, 16.6, 18.4, 19.5, 22.4

CCC1(N)NCCC1=S < CCC1(N)[NH2+]CC=C1[S-] < C=[NH+]C(N)(CC)C(=C)[S-]
0.0, 18.6, 40.4

CC(C=P)CO < CCCOC=P < C[C@@H]1CO[C@@H]1P < CC1COC=[PH2]1
0.0, 3.3, 12.3, 43.6

CC[C@@H]1C(=O)CO[C@@H]1C < C=COCC(=O)CCC < CC/C=C1\COCCO1 < C=COC/C(O)=C/CC
0.0, 17.4, 23.4, 26.6

C/C=N\N=C(C)C < CC1N=NC1(C)C < C=C(C)[N-]/[NH+]=C\C < C=C[N-][NH+]=C(C)C
0.0, 12.2, 23.9, 24.1